Isomers by computed energy, kcal/mol (gas phase, electronic energies; best shapes found; ±0.8 kcal/mol)

| isomer | energy |
|---|---|
| C=C(O)C(C=S)(NS)O[SiH2]N | 0.0 |
| CC(=O)C1(ON[SiH3])CSSN1 | 44.2 |
| C[C@@]1(O)N([SiH3])O[C@]1(C=S)NS | 80.3 |
| C=C(O)C(C=S)(NS)ON[SiH3] | 80.9 |
| C=C(O)/C(=C\S[SH]=N)ON[SiH3] | 102.7 |